Calculated start, saddle point and product (electronic energies, gas phase; ±2 kJ/mol)

C[C@@H](S)C[C@@H](C)Cl → C=CCC(C)S.Cl (loss of hydrogen chloride)

Start (Å)
C -2.222 0.147 -0.623
C -0.780 0.392 -1.053
S -0.816 1.941 -2.019
C 0.199 0.485 0.123
C 0.927 -0.804 0.465
C 1.959 -0.605 1.554
Cl -0.217 -2.092 0.994
H -2.571 0.973 -0.001
H -2.293 -0.771 -0.048
H -2.876 0.070 -1.489
H -0.464 -0.405 -1.726
H 0.481 1.965 -2.347
H 0.981 1.211 -0.111
H -0.318 0.861 1.009
H 1.393 -1.212 -0.431
H 2.704 0.122 1.225
H 1.487 -0.230 2.461
H 2.462 -1.540 1.786

Saddle point (Å), 235 kJ/mol above the start
C -2.011 0.029 -0.701
C -0.622 0.392 -1.204
S -0.812 1.916 -2.187
C 0.396 0.608 -0.085
C 1.056 -0.597 0.458
C 1.888 -0.557 1.585
Cl -0.800 -1.661 2.076
H -2.407 0.833 -0.080
H -1.974 -0.871 -0.092
H -2.686 -0.125 -1.540
H -0.260 -0.388 -1.874
H 0.442 1.976 -2.650
H 1.236 1.205 -0.467
H -0.026 1.197 0.733
H 0.942 -1.535 -0.069
H 2.143 0.414 1.988
H 0.909 -0.982 2.180
H 2.620 -1.348 1.697

Product (Å), 67 kJ/mol from the start
C -1.608 -0.015 -0.589
C -0.377 0.478 -1.331
S -0.856 2.006 -2.197
C 0.808 0.725 -0.398
C 1.270 -0.513 0.307
C 1.533 -0.583 1.614
Cl -1.576 -1.819 2.839
H -1.893 0.688 0.194
H -1.410 -0.979 -0.123
H -2.452 -0.135 -1.267
H -0.094 -0.255 -2.087
H 0.338 2.265 -2.740
H 1.638 1.120 -0.989
H 0.540 1.494 0.330
H 1.431 -1.392 -0.310
H 1.399 0.277 2.256
H -0.567 -1.360 2.194
H 1.912 -1.490 2.064

Changing bonds at start, saddle and product (Å; atoms numbered as listed): C5-Cl7 1.80, 2.68, 4.03; C6-H17 1.09, 1.22, 2.31; Cl7-H17 2.92, 1.84, 1.28


C=C(C)CN=[N+]=[N-].[O-]O → C=C(C)/C=N/N=[N-].OO (hydrogen transfer between molecules)

Start (Å)
C -0.925 -0.156 -0.355
N -0.247 -0.796 -1.517
N -0.025 -1.998 -1.414
N 0.237 -3.104 -1.476
C -0.271 1.154 -0.053
C 1.185 1.092 0.289
C -0.974 2.292 -0.016
H -0.853 -0.837 0.534
H -1.968 0.008 -0.634
H 1.758 0.770 -0.583
H 1.347 0.338 1.060
H 1.555 2.064 0.614
H -2.027 2.306 -0.264
H -0.517 3.226 0.285
O -0.452 -2.020 1.777
O 1.012 -1.952 1.429
H 1.126 -2.849 1.109

Saddle point (Å), 22 kJ/mol above the start
C -0.806 -0.176 -0.362
N 0.011 -0.897 -1.388
N 0.031 -2.112 -1.336
N 0.122 -3.254 -1.399
C -0.253 1.156 -0.114
C 1.234 1.221 0.102
C -1.017 2.255 0.050
H -0.727 -0.981 0.810
H -1.835 -0.120 -0.732
H 1.760 0.971 -0.821
H 1.530 0.480 0.847
H 1.542 2.216 0.425
H -2.086 2.220 -0.115
H -0.592 3.186 0.404
O -0.612 -1.765 1.709
O 0.832 -2.052 1.648
H 0.826 -2.810 1.055

Product (Å), 15 kJ/mol from the start
C -0.613 -0.128 -0.351
N 0.353 -0.932 -1.113
N 0.120 -2.106 -1.281
N -0.027 -3.241 -1.457
C -0.197 1.232 -0.164
C 1.285 1.469 -0.021
C -1.048 2.284 -0.022
H -0.623 -1.136 1.193
H -1.626 -0.265 -0.730
H 1.797 1.279 -0.965
H 1.712 0.787 0.715
H 1.482 2.498 0.282
H -2.118 2.160 -0.141
H -0.686 3.252 0.297
O -0.694 -1.860 1.901
O 0.543 -2.602 1.698
H 0.302 -3.155 0.944

Bond lengths, start to saddle to product (Å; atoms in order): C1-H8 1.12, 1.42, 1.84; H8-O15 1.76, 1.20, 1.02